Isomers, calculated energies in kcal/mol (gas phase, no zero-point energy; best shapes found; ±0.6 kcal/mol)

CCC1CC(=N)CN1C  0.0
CCC1(C)N=CCN1C  1.4
C=C(CC)N(C)CC=N  17.9
C=CNC/C(CC)=N\C  17.9
C=C(CC)[NH+](C)/C=C/[NH-]  68.6

NB1CC(N)O1  0.0
NBCC(N)=O  3.8
N=C(O)CBN  16.5
NB/C=C(/N)O  23.9
NC1(O)CBN1  40.3

CBc1cccs1  0.0
BCc1cccs1  20.8
C1=C[S+]2[BH-]3CC32C1  50.6
BS/C=C\C=C=C  50.7
C1=CC23C[BH-]2[S+]3C1  51.4
B1CC12C=CCS2  54.6

CBNC(C)=O  0.0
CB/N=C(\C)O  17.2
C=C(O)NBC  20.7

C[C@]12C[C@H]([C@@H](N)C1)[C@@H](Cl)N2  0.0
C[C@@]1(CC=N)CC[C@@H](Cl)N1  6.1
C[C@@]1(/C=C/N)CC[C@@H](Cl)N1  8.1
CCC(Cl)/N=C(/C)CC=N  20.7

CC1=NOC(C)C1  0.0
CC1=NOCCC1  6.0
C=CCO/N=C/C  27.1
C=CCO/N=C\C  27.2
C=CCC(C)N=O  32.9

N=C1CC(N=O)CS1  0.0
N#CCC(C=S)NO  4.5
N#CCC(CS)N=O  5.2
N#CCC1CS[NH+]1[O-]  25.0
O=NC1C[C]NSC1  51.3

CC1=NCC1OC(=O)F  0.0
C=N/C(C)=C/OC(=O)F  0.3
C=C1NCC1OC(=O)F  5.9
C[C@@]12N=C[C@@H]1O[C@@H](F)O2  13.6
C[C@@]12N=C[C@@H]1O[C@@]2(O)F  26.3
C=C1[C@@H]2CN1[C@@](O)(F)O2  31.6
CC1=CCN1OC(=O)F  40.1

CC(C)(N)C1(F)CSSN1  0.0
CC(C)(N)/C(F)=C/SSN  13.3
CC(C)(N)/C=C(\F)SSN  16.0
CC(C)(N)C(F)(C=S)SN  22.9
CC(C)(N)C(F)C1SS1=N  35.6

C[C@@]1(O)NSC[C@@H]1C=S  0.0
CC1(OC=S)CCSN1  0.9
C[C@@]12NSC[C@@H]1[C@H](S)O2  6.9